Calculated reactions, lowest barriers found (gas phase, no zero-point energy; relative to separate molecules; closed-shell steps only)

Reactions of C#COCOC.C/C(O)=C1\CO1
→ C=C(OCOC)O/C(C)=C1/CO1: barrier 38.5 ± 0.5 kcal/mol; ΔE = -40.4 ± 0.5 kcal/mol
Reactions of C[C@]12C[C@](F)(CCO1)C2
→ C=C(F)CCOC(=C)C: barrier 61.9 ± 2.1 kcal/mol; ΔE = 11.8 ± 0.7 kcal/mol
→ C=C1CC(F)(CCO)C1: barrier 71.0 ± 0.6 kcal/mol; ΔE = 12.1 ± 0.6 kcal/mol
→ CC1=CC(F)(CCO)C1: barrier 75.2 ± 0.6 kcal/mol; ΔE = 12.3 ± 0.6 kcal/mol
→ C=C[C@]1(F)C[C@](C)(O)C1: barrier 92.0 ± 0.7 kcal/mol; ΔE = 8.1 ± 0.6 kcal/mol
Reactions of C/C(=C/O)NO.O=C1CC=C1Cl
→ C/C(=N/O)[C@@H](O)[C@@]1(O)CC=C1Cl: barrier 24.6 ± 0.8 kcal/mol; ΔE = -23.2 ± 0.8 kcal/mol